Addition: 15 computed examples (gas phase, electronic energies; relative to separate molecules; closed-shell steps only; from a machine-learned potential)

(barrier, reaction energy; kJ/mol)
C=CC.F>>CCCF  210 ± 1  -54 ± 1
Br.C=C(C)O>>CC(C)(O)Br  60 ± 2  -88 ± 2
C=C/C=C/[SiH3].CCO>>OCCC/C=C\C[SiH3]  257 ± 2  -77 ± 2
C=COOOC.S=CC#CCl>>COOOCCC(Cl)=C=C=S  118 ± 3  -158 ± 3
C1=CCC=C1.C=C/C=C/C=O>>C=C=C[C@@H](C=O)[C@@H]1C=CCC1  192 ± 2  -11 ± 2
C/C=C\Cl.C1=CCC=C1>>C=C[C@@H](Cl)[C@@H]1C=CCC1  152 ± 3  -78 ± 3
Br.C=C/C=C\CC>>C=CCC(Br)CC  134 ± 2  -79 ± 2
C#N.C=C/C=C\C(N)=O>>N#CC/C=C/CC(N)=O  262 ± 3  -109 ± 3
C#CC(=C)C.C#[N+][O-]>>C=NOC#CC(=C)C  167 ± 2  -53 ± 2
C=C(C)CCl.C=COC>>COC(C)C/C(C)=C/Cl  163 ± 3  -95 ± 3
C=C/C=C/[SiH3].CN>>CNC(C)/C=C/[SiH3]  224 ± 2  -67 ± 2
C=C/C=C/B(O)O.O=CO>>C/C=C\C(B(O)O)C(=O)O  180 ± 3  -113 ± 3
C/C=C\c1ccc(Cl)cc1.F>>CC(F)/C=C1/C=CC(Cl)=CC1  272 ± 4  +71 ± 3
C=CC.C=CO>>C=CCCCO  163 ± 8  -81 ± 1
C#[N+][O-].C=C/C=C/CC>>C=C=CC(CC)[N+](=C)[O-]  206 ± 3  -31 ± 3